Calculated reaction path (electronic energies, gas phase; ±0.6 kcal/mol)

CBC(=C=O)CC → C/B=C(\C=O)CC ([1,3] hydrogen shift)

Start (Å)
C 0.474 -0.120 -2.063
B -0.638 0.561 -1.194
C -0.525 0.691 0.312
C -1.557 1.336 0.843
O -2.464 1.906 1.274
C 0.596 0.171 1.196
C 0.470 -1.323 1.474
H 0.908 0.628 -2.734
H 1.285 -0.576 -1.497
H 0.038 -0.879 -2.716
H -1.607 1.021 -1.724
H 1.540 0.375 0.693
H 0.623 0.719 2.138
H -0.446 -1.538 2.021
H 0.440 -1.885 0.541
H 1.313 -1.681 2.063

Saddle point (Å), 31.9 kcal/mol above the start
C 0.003 -0.069 -2.645
B -0.149 0.263 -1.150
C -0.063 0.458 0.252
C -1.337 1.061 0.151
O -2.154 1.577 0.886
C 0.759 0.222 1.475
C 0.680 -1.226 1.952
H 0.347 0.791 -3.219
H 0.743 -0.865 -2.748
H -0.930 -0.425 -3.078
H -1.625 1.025 -1.000
H 1.798 0.486 1.273
H 0.404 0.888 2.261
H -0.349 -1.502 2.175
H 1.051 -1.906 1.186
H 1.276 -1.370 2.852

Product (Å), 23.4 kcal/mol from the start
C 0.612 -0.039 -2.725
B 0.190 0.187 -1.280
C -0.250 0.382 0.034
C -1.652 0.730 0.243
O -2.139 0.962 1.334
C 0.629 0.269 1.263
C 0.345 -1.002 2.057
H 1.108 0.819 -3.174
H 1.252 -0.918 -2.810
H -0.292 -0.255 -3.301
H -2.285 0.786 -0.660
H 1.682 0.305 0.982
H 0.433 1.140 1.890
H -0.693 -1.020 2.380
H 0.531 -1.887 1.449
H 0.980 -1.055 2.941

Bond lengths, start to saddle to product (Å; atoms in order): B2–H11 1.20, 1.67, 2.62; C4–H11 2.59, 1.19, 1.10


CC(=O)N(C)CSC(C)CF → C=C(C)SCN(C)C(C)=O.F (loss of hydrogen fluoride)

Start (Å)
C -2.764 1.085 -0.939
C -2.892 -0.139 -0.064
O -3.897 -0.826 -0.068
N -1.827 -0.429 0.758
C -1.844 -1.665 1.520
C -0.570 0.248 0.656
S 0.483 -0.512 -0.636
C 2.003 0.436 -0.332
C 2.837 -0.161 0.792
C 2.814 0.483 -1.609
F 2.172 1.234 -2.575
H -3.645 1.126 -1.568
H -1.871 1.038 -1.560
H -2.715 1.990 -0.334
H -1.238 -2.432 1.036
H -1.448 -1.480 2.518
H -2.870 -2.009 1.587
H -0.056 0.179 1.615
H -0.713 1.296 0.411
H 1.707 1.458 -0.089
H 3.714 0.456 0.991
H 2.260 -0.238 1.710
H 3.170 -1.165 0.524
H 3.781 0.950 -1.416
H 2.975 -0.519 -2.010

Saddle point (Å), 61.1 kcal/mol above the start
C -2.577 0.898 -1.047
C -2.790 -0.303 -0.158
O -3.815 -0.959 -0.202
N -1.784 -0.607 0.731
C -1.902 -1.810 1.536
C -0.500 0.015 0.679
S 0.627 -0.915 -0.441
C 2.059 0.139 -0.348
C 2.932 0.056 0.884
C 2.609 0.554 -1.573
F 1.874 2.308 -1.467
H -3.443 0.981 -1.693
H -1.678 0.792 -1.653
H -2.482 1.809 -0.457
H -1.355 -2.642 1.090
H -1.501 -1.618 2.530
H -2.951 -2.074 1.604
H -0.063 0.022 1.678
H -0.568 1.035 0.314
H 1.683 1.366 -0.561
H 3.738 0.789 0.833
H 2.355 0.259 1.784
H 3.365 -0.939 0.985
H 3.628 0.909 -1.623
H 2.109 0.345 -2.506

Product (Å), 2.9 kcal/mol from the start
C -2.492 0.940 -0.811
C -2.693 -0.318 -0.003
O -3.746 -0.929 -0.015
N -1.634 -0.734 0.774
C -1.731 -1.993 1.489
C -0.342 -0.128 0.706
S 0.647 -0.945 -0.622
C 2.153 -0.027 -0.561
C 2.742 0.298 0.779
C 2.756 0.292 -1.716
F 0.730 2.580 -0.978
H -3.388 1.091 -1.404
H -1.625 0.862 -1.466
H -2.342 1.803 -0.163
H -1.140 -2.768 1.000
H -1.365 -1.863 2.507
H -2.772 -2.293 1.508
H 0.165 -0.267 1.658
H -0.407 0.931 0.478
H 1.340 1.922 -1.226
H 3.730 0.737 0.660
H 2.119 1.013 1.317
H 2.820 -0.601 1.389
H 3.735 0.749 -1.712
H 2.305 0.055 -2.670

Bond lengths, start to saddle to product (Å; atoms in order): C8–H20 1.09, 1.30, 2.22; C10–F11 1.38, 1.90, 3.14; F11–H20 2.54, 1.32, 0.93